Easiest reactions found, calculated (electronic energies, gas phase; products apart; closed-shell steps only; ±0.7 kcal/mol)

C=CCC#CCC(F)(F)F

| product | barrier (kcal/mol) | reaction energy (kcal/mol) |
|---|---|---|
| CC1CC1=C=CC(F)(F)F | 57.1 | 15.4 |
| C#C.C=C=CCC(F)(F)F | 71.4 | 39.0 |
| C=CC1C=C1CC(F)(F)F | 72.3 | 17.3 |
| C=CCC#CC=C(F)F.F | 74.2 | 28.6 |